Calculated reactions, lowest barriers found (electronic energies, gas phase; products apart; closed-shell steps only; machine-learned potential)

CC(C)(C)CP(N)C(C)(S)Cl
→ CC([S-])=P(=[NH2+])CC(C)(C)C.Cl: activation energy 37.9 ± 0.8 kcal/mol; ΔE 11.8 ± 0.8 kcal/mol  (loss of hydrogen chloride)
→ CC(C)(C)CP(Cl)C(C)(N)S: activation energy 38.4 ± 0.8 kcal/mol; ΔE -6.9 ± 0.8 kcal/mol
→ C=C(Cl)P(N)CC(C)(C)C.S: activation energy 68.2 ± 2.1 kcal/mol; ΔE 21.0 ± 0.8 kcal/mol  (loss of hydrogen sulfide)
→ CC(=S)Cl.CC(C)(C)CPN: activation energy 83.8 ± 0.8 kcal/mol; ΔE 25.7 ± 0.8 kcal/mol
→ CC(C)(C)/C=P/N.CC(S)Cl: activation energy 85.7 ± 0.8 kcal/mol; ΔE 26.6 ± 0.8 kcal/mol
→ CC(C)(C)C.CC(S)(Cl)P=N: activation energy 89.9 ± 0.8 kcal/mol; ΔE 28.6 ± 0.8 kcal/mol

---

NC[C@H](O)C[C@H](O)CF
→ C=C(O)CC(O)CN.F: activation energy 65.5 ± 0.6 kcal/mol; ΔE 7.8 ± 0.6 kcal/mol  (loss of hydrogen fluoride)
→ CC(=O)CC(O)CN.F: activation energy 71.5 ± 0.6 kcal/mol; ΔE -1.4 ± 0.6 kcal/mol  (loss of hydrogen fluoride)
→ F.NCC(O)CCC=O: activation energy 77.4 ± 0.6 kcal/mol; ΔE 6.0 ± 0.6 kcal/mol  (loss of hydrogen fluoride)
→ NCC(O)/C=C/CF.O: activation energy 77.7 ± 0.6 kcal/mol; ΔE 19.3 ± 0.6 kcal/mol  (loss of water)
→ NCC(O)C/C=C\F.O: activation energy 82.0 ± 0.6 kcal/mol; ΔE 16.5 ± 0.6 kcal/mol  (loss of water)
→ CC(O)CF.NCC=O: activation energy 94.2 ± 0.6 kcal/mol; ΔE 18.0 ± 0.6 kcal/mol
→ CN.O=CCC(O)CF: activation energy 101.5 ± 0.6 kcal/mol; ΔE 19.8 ± 0.6 kcal/mol  (loss of methylamine)